Calculated relative energies of isomers, kcal/mol (electronic energies, gas phase; best shapes found; ±0.7 kcal/mol)

CCC(C)(NC=O)C(=S)S < CC/C(C)=C(/S)SNC=O < CCC(C)(OC=N)C(=S)S < CC/C(C)=C(/S)SC1NO1
0.0, 12.3, 16.2, 70.6

CCN(C)N(C)C(=O)F < CN1CCC(O)(F)N1C < [CH2-]N(C(=O)F)[NH+](C)CC
0.0, 8.1, 65.1